Loss of hydrogen chloride: 12 computed examples (gas phase, electronic energies; closed-shell steps only; from a machine-learned potential, ±2 kJ/mol)

(barrier; kJ/mol)
CC1(C)CC(C)(Cl)O1 → C=C(C)CC(C)=O.Cl: 184
C=C(CC)OCCCl → C=COC(=C)CC.Cl: 272
ClC1CSCCN1 → C1=NCCSC1.Cl: 99
ClCC1COCO1 → C=C1COCO1.Cl: 283
NP1CCC(=C=S)C(Cl)C1 → Cl.NP1C=CC(=C=S)CC1: 146
C[C@H]1C=C(Br)[C@H](Cl)NC1 → CC1C=C(Br)C=NC1.Cl: 93
CO[C@]1(Cl)CP[C@H]1C → COC1=CPC1C.Cl: 156
CC1(C)CC(C)(Cl)O1 → CC1=CC(C)(C)O1.Cl: 142
C=NC(=N)/C=C/CC(O)Cl → C=NC(=N)/C=C/CC=O.Cl: 155
ClC1COCO1 → C1=COCO1.Cl: 196
CC1=CC(O)(Cl)CC1 → CC1=CCC(O)=C1.Cl: 119
COC(N)(Cl)CCF → COC(=N)CCF.Cl: 61